Loss of ammonia, calculated (gas phase, electronic energies; closed-shell steps only; from a machine-learned potential)

(barrier; kcal/mol)
CC(C)(Cl)C(N)O → CC(C)(Cl)C=O.N: 40.5 ± 0.5
C=C=C(S)C(N)OCCC → C#C/C(S)=C\OCCC.N: 54.8 ± 0.7
CC(C)(C)C(S)NN → CC(C)(C)C1NS1.N: 60.1 ± 2.1
CC(CN)CCSCCN → C=CSCCC(C)CN.N: 65.9 ± 0.7
C[C@H]1CC=C[C@@H]1N → CC1=CC=CC1.N: 72.4 ± 0.5
C=C[C@](C)(N)[C@@](C)(Cl)C(C)=O → C=CC(=C)C(C)(Cl)C(C)=O.N: 74.8 ± 0.8
NC[C@H](N)[C@@H](N)CO → N.NCC(N)/C=C\O: 75.3 ± 0.6
NC[C@H](N)[C@@H](N)CO → C=C(N)C(N)CO.N: 77.1 ± 0.6
CC(N)CCOCN → C=CCCOCN.N: 77.6 ± 0.6
CC(C)[C@](C)(N)[Si@@H](C)O → CC(C)=C(C)[SiH](C)O.N: 78.1 ± 0.6